Calculated relative energies of isomers, kJ/mol (gas phase, electronic energies; best shapes found; ±2 kJ/mol)

CC(=O)NC(N)CO < C[C@@]1(O)N[C@H](N)CO1 < C/C(O)=N/C(N)CO
0, 41, 51

CCC1BNC1=O < CCC(=O)[BH2-]C#[NH+] < CC[BH-](C#[NH+])C=O < CCC1O[BH-]1C#[NH+] < CCC1BC(=N)O1
0, 176, 191, 195, 231

CC1(BO)C=N1 < CC1=[N+]2[BH-]1C2O ≈ CC1(O)BC=N1 < B=C/C(C)=N\O < C[C@@]12B[C@@H]1N2O
0, 131, 131, 263, 326

C[C@@H]1C[C@@](Cl)(Br)SS1 < CC(CC(=S)Br)SCl < C/C=C\C(Cl)(Br)SS
0, 55, 77

C=C(NO)/C(S)=C/CO < ON[C@@]12C[C@@H](CO1)[C@@H]2S < OCC1CC(NO)=C1S
0, 16, 20

C#CN(C)[C@@H]1S[C@@H]1C < C#CN(C)CC(C)=S < C#CN(C)/C(S)=C\C
0, 2, 10

CC[C@@]1(Cl)C(=N)C(=S)O[C@H]1C < CCC(Cl)(C(=N)C=S)C(C)=O < CC[C@@]1(Cl)C(=O)C[C@@]1(N)C=S < CCC(Cl)(C(C)=O)C(N)=C=S < C=C(O)C(Cl)(CC)C(N)=C=S < CC[C@@]1(Cl)C(=C=S)N[C@@]1(C)O
0, 56, 85, 87, 137, 144

C/C=C1/C=C(S)C(N)(Cl)C1 < C/C=C1\C[C@@](N)(Cl)[C@H]2S[C@@H]12 < C/C=C1\CC(N)(Cl)C=C1S < C=CC1=C[C@H](S)[C@](N)(Cl)C1 < C=C(CC)[C@@H]1S[C@@H]1C(=N)Cl
0, 3, 11, 17, 71

C/N=C/N=C\C(=O)O < CN1C=NC1C(=O)O < CN1C=[NH+]C1C(=O)[O-]
0, 35, 94

C/C=C1\CC=CSC1 < C=CC(=C)CCC=S < C=CC(=C)C/C=C\S < C=C1C[C@@H](C=S)[C@@H]1C < C/C=C1/[CH-][S+]=CCC1
0, 81, 82, 98, 113